Isomers by computed energy, kcal/mol (gas phase, no zero-point energy; best shapes found; ±0.6 kcal/mol)

isomer,energy
C#C[C@@]12C[C@@H](CPN1)C2,0.0
C#CC(=C)NPCC=C,11.0
C#CC1=CC(CPN)C1,11.6

isomer,energy
PO[C@H]1C=CN=C2C[C@@H]21,0.0
POC1=C2CC2=NCC1,10.9
C=C/N=C1/C/C1=C/OP,15.3
POC1CC=NC2=C1C2,18.0
C=C1[C]N=CCC1OP,19.6

isomer,energy
CC(C)C#CCC(C)N,0.0
CCC(N)C#CC(C)C,2.2
CC(C)[C@H]1/C(=C/N)[C@@H]1C,4.0
CCC1N/C1=C/C(C)C,10.3
CCC([NH3+])C#C[C-](C)C,60.4

isomer,energy
C=CC/N=C(/C)C(=C)Br,0.0
C=CCC(C)(Br)C1=NC1,13.4
C=CCN1C/C1=C(\C)Br,23.0